Isomers, calculated energies in kcal/mol (electronic energies, gas phase; best shapes found)

isomer,energy
C=C(C[SiH](C)C)C(Cl)OC,0.0
CO[C@H](Cl)[C@@]1(C)C[Si@H](C)C1,0.5 ± 0.7
COC(Cl)C(C)(C)/C=[SiH]/C,26.7 ± 0.7

isomer,energy
CCN1C(=O)NCC1(C)O,0.0
CCNC(=O)NCC(C)=O,6.6 ± 0.7
CCNC1=NCC(C)(O)O1,17.5 ± 0.7
CCN/C(O)=N/CC(C)=O,21.2 ± 0.7
CC[NH2+]/C([O-])=N/CC(C)=O,36.2 ± 0.7
CC/N=C(\[O-])[NH2+]CC(C)=O,38.6 ± 0.7

isomer,energy
BC1OC(C)=C1C,0.0
BCOC(C)=C=C,14.9 ± 0.5
[BH2-]=C/[O+]=C(/C)C=C,20.7 ± 0.5

isomer,energy
COc1ccc(NC(=O)Nc2ccc(F)cc2)cc1,0.0
COc1ccc(/N=C(/O)Nc2ccc(F)cc2)cc1,14.0 ± 1.3
COC1=CC/C(=N/C(=O)Nc2ccc(F)cc2)C=C1,26.1 ± 1.4

isomer,energy
O=C(Nc1ccc(F)cc1)N[N+](=O)[O-],0.0
O=C(/N=[N+](\[O-])O)Nc1ccc(F)cc1,6.5 ± 1.0
N=[N+]([O-])OC(=O)Nc1ccc(F)cc1,6.9 ± 1.0
N=C(Nc1ccc(F)cc1)O[N+](=O)[O-],28.0 ± 1.0

isomer,energy
O=C(O)CNC(=O)Nc1ccc(Cl)cc1,0.0
O=C(O)C[NH2+]/C([O-])=N/c1ccc(Cl)cc1,28.4 ± 1.1
O=C(O)CNC(=O)/N=C1\C=CC(Cl)=CC1,29.2 ± 1.1
O=C(O)C/N=C(\[O-])[NH2+]c1ccc(Cl)cc1,35.3 ± 1.1

isomer,energy
CN=C=C1CC1,0.0
C=C1C(=C)N1C,6.9 ± 0.4
CN1C2=C1CC2,71.9 ± 0.4

isomer,energy
CC1(C)SC1(C)F,0.0
CSC(F)=C(C)C,6.9 ± 0.5
CS/C(C)=C(/C)F,7.3 ± 0.5
C=C(SC)C(C)F,8.7 ± 0.5

isomer,energy
C=C1COC(=C)C1=C,0.0
C#CC(=C)C(=C)OC,30.1 ± 0.3
C#CC1=C(OC)CC1,37.8 ± 0.3

isomer,energy
CC=C=NC(=O)NB(O)O,0.0
CC#CNC(=O)NB(O)O,6.7 ± 0.7
CC#C/N=C(\[O-])[NH2+]B(O)O,41.4 ± 0.7